Calculated start, saddle point and product (gas phase, no zero-point energy; from a machine-learned potential, ±0.6 kcal/mol)

CC1(Cl)CCOCSC1=O → C=C1CCOCSC1=O.Cl (loss of hydrogen chloride)

Start (Å)
C -1.658 -1.304 1.071
C -0.463 -0.484 0.615
Cl 1.019 -1.329 1.210
C -0.467 -0.381 -0.914
C 0.810 -0.033 -1.660
O 1.259 1.301 -1.509
C 1.820 1.562 -0.263
S 0.657 2.175 0.995
C -0.509 0.886 1.319
O -1.389 1.140 2.103
H -1.575 -2.307 0.659
H -1.703 -1.358 2.154
H -2.575 -0.839 0.712
H -0.779 -1.359 -1.289
H -1.251 0.330 -1.184
H 1.607 -0.726 -1.380
H 0.618 -0.147 -2.724
H 2.361 0.700 0.127
H 2.502 2.403 -0.375

Saddle point (Å), 54.3 kcal/mol above the start
C -1.588 -1.325 0.956
C -0.903 -0.219 0.419
Cl 1.343 -1.692 1.107
C -0.744 -0.038 -1.039
C 0.661 0.054 -1.665
O 1.327 1.269 -1.426
C 1.841 1.386 -0.136
S 0.701 2.078 1.102
C -0.535 0.873 1.410
O -1.246 1.004 2.381
H -0.525 -1.857 1.145
H -2.006 -1.191 1.945
H -2.140 -1.942 0.259
H -1.269 -0.849 -1.543
H -1.259 0.902 -1.274
H 1.254 -0.794 -1.316
H 0.529 0.003 -2.742
H 2.216 0.437 0.248
H 2.631 2.134 -0.163

Product (Å), 14.5 kcal/mol from the start
C -1.391 -1.258 0.919
C -1.053 -0.076 0.391
Cl 2.034 -2.407 1.260
C -0.975 0.175 -1.090
C 0.418 0.116 -1.711
O 1.234 1.232 -1.413
C 1.610 1.304 -0.074
S 0.479 2.209 1.034
C -0.837 1.060 1.348
O -1.556 1.244 2.301
H 0.838 -1.948 1.206
H -1.480 -1.377 1.990
H -1.611 -2.109 0.288
H -1.577 -0.590 -1.584
H -1.416 1.145 -1.325
H 0.925 -0.805 -1.404
H 0.323 0.114 -2.794
H 1.796 0.313 0.345
H 2.525 1.890 -0.019

Changing bonds at start, saddle and product (Å; atoms numbered as listed): C1-H11 1.09, 1.20, 2.35; C2-Cl3 1.81, 2.77, 3.96; Cl3-H11 2.83, 1.88, 1.28


CN(C)C=C=CBr → C=[N+](C)[CH-]/C=C\Br ([1,4] hydrogen shift)

Start (Å)
C -0.251 0.779 -0.632
C 1.007 0.837 -1.026
C 2.228 0.913 -1.453
N -0.866 -0.307 -0.036
C 0.017 -1.373 0.388
C -1.910 0.017 0.918
Br 3.647 1.642 -0.391
H -0.901 1.628 -0.812
H 2.585 0.587 -2.419
H -0.582 -2.222 0.708
H 0.668 -1.062 1.213
H 0.645 -1.676 -0.447
H -2.563 0.781 0.498
H -2.503 -0.873 1.115
H -1.505 0.386 1.868

Saddle point (Å), 33.9 kcal/mol above the start
C -0.024 0.800 -0.291
C 0.960 0.255 -1.109
C 2.142 0.647 -1.567
N -0.638 -0.115 0.470
C -0.025 -1.371 0.417
C -1.968 0.074 1.011
Br 3.123 2.105 -0.821
H -0.416 1.804 -0.342
H 2.690 0.164 -2.359
H -0.704 -2.193 0.618
H 0.926 -1.439 0.933
H 0.572 -1.027 -0.892
H -2.366 1.025 0.668
H -2.611 -0.732 0.658
H -1.948 0.057 2.099

Product (Å), 7.5 kcal/mol from the start
C 0.194 0.488 -0.144
C 1.302 0.093 -0.930
C 2.249 0.906 -1.443
N -0.709 -0.388 0.349
C -0.740 -1.718 0.236
C -1.762 0.206 1.181
Br 2.246 2.768 -1.166
H 0.026 1.521 0.099
H 3.070 0.560 -2.048
H -1.566 -2.240 0.679
H 0.040 -2.231 -0.296
H 1.424 -0.957 -1.170
H -1.964 1.213 0.833
H -2.661 -0.395 1.095
H -1.434 0.230 2.216

Changing bonds at start, saddle and product (Å; atoms numbered as listed): C5-H12 1.09, 1.48, 2.69; C2-H12 2.60, 1.36, 1.08


CC(C)OC(C)(C)F → C=C(C)OC(C)C.F (loss of hydrogen fluoride)

Start (Å)
C 0.253 -1.113 -1.667
C 0.268 0.292 -1.094
C -0.233 1.308 -2.098
O -0.597 0.441 0.039
C -0.320 -0.241 1.207
C -1.190 0.369 2.279
C 1.145 -0.296 1.589
F -0.735 -1.576 1.060
H 0.633 -1.848 -0.962
H 0.873 -1.138 -2.564
H -0.763 -1.397 -1.936
H 1.286 0.558 -0.795
H -0.207 2.309 -1.673
H 0.383 1.289 -2.996
H -1.261 1.076 -2.374
H -1.112 -0.211 3.195
H -2.222 0.373 1.937
H -0.876 1.393 2.471
H 1.556 0.710 1.650
H 1.237 -0.776 2.559
H 1.715 -0.876 0.868

Saddle point (Å), 48.9 kcal/mol above the start
C 0.205 -1.278 -1.440
C 0.278 0.210 -1.185
C -0.296 1.044 -2.304
O -0.547 0.528 -0.016
C -0.123 0.362 1.183
C -1.112 0.735 2.222
C 1.199 -0.062 1.559
F -0.491 -1.874 1.496
H 0.476 -1.848 -0.554
H 0.866 -1.525 -2.270
H -0.813 -1.556 -1.704
H 1.295 0.528 -0.961
H -0.257 2.105 -2.067
H 0.277 0.868 -3.213
H -1.331 0.760 -2.488
H -0.940 0.141 3.112
H -2.119 0.573 1.853
H -0.971 1.793 2.455
H 1.493 0.318 2.530
H 0.770 -1.165 1.677
H 1.974 -0.004 0.808

Product (Å), 12.5 kcal/mol from the start
C 0.262 -1.098 -1.509
C 0.315 0.377 -1.164
C -0.207 1.243 -2.289
O -0.527 0.658 -0.035
C -0.063 0.424 1.208
C -1.087 0.818 2.221
C 1.137 -0.091 1.529
F -0.334 -2.691 1.734
H 0.587 -1.725 -0.683
H 0.903 -1.301 -2.366
H -0.759 -1.377 -1.767
H 1.335 0.680 -0.913
H -0.168 2.295 -2.015
H 0.393 1.092 -3.184
H -1.239 0.978 -2.515
H -0.733 0.620 3.229
H -2.008 0.260 2.050
H -1.317 1.877 2.120
H 1.400 -0.168 2.572
H 0.065 -1.850 1.672
H 1.877 -0.372 0.797

Bond lengths, start to saddle to product (Å; atoms in order): C5-F8 1.41, 2.29, 3.17; C7-H20 1.09, 1.19, 2.07; F8-H20 2.60, 1.46, 0.93